Easiest reactions found, calculated (gas phase, no zero-point energy; products apart; closed-shell steps only; ±3 kJ/mol)

{
 "reactant": "CSC(C)C(C)=N",
 "reactions_kj_mol": [
  {
   "product": "CS/C(C)=C(/C)N",
   "reaction_energy": 6,
   "barrier": 277,
   "type": "[1,3] hydrogen shift"
  },
  {
   "product": "CS/C(C)=C(\\C)N",
   "reaction_energy": 11,
   "barrier": 283,
   "type": "[1,3] hydrogen shift"
  },
  {
   "product": "CSCCC(C)=N",
   "reaction_energy": 12,
   "barrier": 386
  },
  {
   "product": "CC#N.CCSC",
   "reaction_energy": 31,
   "barrier": 415
  },
  {
   "product": "C.CSC(C)C#N",
   "reaction_energy": 28,
   "barrier": 420,
   "type": "loss of methane"
  }
 ]
}

{
 "reactant": "NC(O)C(=O)NCCO",
 "reactions_kj_mol": [
  {
   "product": "N.O=CC(=O)NCCO",
   "reaction_energy": 69,
   "barrier": 183,
   "type": "loss of ammonia"
  },
  {
   "product": "N[C@@H]1O[C@]1(O)NCCO",
   "reaction_energy": 155,
   "barrier": 196
  },
  {
   "product": "N[C@@H](O)[C@]1(O)NCCO1",
   "reaction_energy": 47,
   "barrier": 199
  },
  {
   "product": "NCCOC(=O)C(N)O",
   "reaction_energy": 33,
   "barrier": 239
  },
  {
   "product": "N=CC(=O)NCCO.O",
   "reaction_energy": 72,
   "barrier": 256,
   "type": "loss of water"
  },
  {
   "product": "C=CO.N=C(O)C(N)O",
   "reaction_energy": 138,
   "barrier": 288
  },
  {
   "product": "C=CNC(=O)C(N)O.O",
   "reaction_energy": 45,
   "barrier": 304,
   "type": "loss of water"
  },
  {
   "product": "N/C(O)=C(\\O)NCCO",
   "reaction_energy": 131,
   "barrier": 321,
   "type": "[1,3] hydrogen shift"
  }
 ]
}